Loss of ethylene: 6 computed examples (gas phase, electronic energies; products apart; closed-shell steps only; machine-learned potential, ±0.6 kcal/mol)

barrier, reaction energy in kcal/mol
CCC/C(C)=C(\O)S | C=C.C=C(C)C(O)S | 63.2 | 29.2
C=CC(CC)[BH-]1C[SH+]1 | C/C=C/BCS.C=C | 54.6 | 20.4
CCN(C)/C=C\Cl | C/N=C\CCl.C=C | 64.1 | 20.7
C=CC(F)(C=S)CC | C/C=C(\F)C=S.C=C | 55.5 | 20.2
CCN(N)C1=C(Br)CCC1 | C=C.N/N=C1\CCCC1Br | 52.1 | 9.9
C=CC(N)(F)OC | C=C.COC(=N)F | 98.4 | 16.1